Calculated barriers (gas phase, no zero-point energy; closed-shell steps only; machine-learned potential)

From OC1=C(Cl)COC1

| product | barrier (kJ/mol) | kind |
|---|---|---|
| O=C1COCC1Cl | 303 ± 2 |  |
| C=C(Cl)C(O)C=O | 343 ± 2 |  |
| O[C@H]1[C@H]2OC[C@@]12Cl | 368 ± 9 |  |
| COCC(Cl)=C=O | 385 ± 2 |  |